Calculated relative energies of isomers, kcal/mol (gas phase, no zero-point energy; best shapes found; machine-learned potential, ±0.6 kcal/mol)

| isomer | energy |
|---|---|
| C=C(N)[C@H]1OCC[C@@H]1C | 0.0 |
| CCOC1CCCC1=N | 1.0 |
| CCOC1=CCCC1N | 3.6 |
| C=CC(OCC)C(=C)N | 19.9 |